Computed barriers and reaction energies (gas phase, electronic energies; from a machine-learned potential)

C1NC[N:2]=C1[SH:1]>>C1NC[NH:2]C1=[S:1]
broken S1–H3; formed N2–H3
barrier 134 ± 2 kJ/mol, ΔE = -37 ± 2 kJ/mol

S[C:1]1=N[CH2:2][NH:3][CH2:4]1>>S[CH:1](N=[CH2:2])[CH:4]=[NH:3]
broken C2–N3, C4–H5; formed C1–H5
barrier 283 ± 2 kJ/mol, ΔE = +77 ± 2 kJ/mol

SC1=[N:1][CH2:2][NH:3]C1>>SC(C[N:3]=[CH2:2])=[NH:1]
broken N1–C2, N3–H4; formed N1–H4
barrier 295 ± 9 kJ/mol, ΔE = +48 ± 2 kJ/mol

SC1=NC[NH:1][CH2:2]1>>SC1=NC[NH2+:1][CH-:2]1
broken C2–H3; formed N1–H3
barrier 298 ± 2 kJ/mol, ΔE = +169 ± 2 kJ/mol

C1N=[C:2]([SH:1])[CH2:3]N1>>C(N=[C:2]=[S:1])N[CH3:3]
broken S1–H4, C2–C3; formed C3–H4
barrier 300 ± 2 kJ/mol, ΔE = -3 ± 2 kJ/mol